Computed reactions, easiest found (electronic energies, gas phase)

product, barrier, reaction energy (kcal/mol)

Start: CC(C(=S)C(=S)Br)C1=CCC1
C/C=C1\CCC1SC(Br)=C=S	28.4 ± 0.8	4.5 ± 0.8
C=CC(=C)C(C)C(=S)C(=S)Br	37.6 ± 0.8	-7.3 ± 0.8
C[C@H]1C2=C(Br)S[C@H]3CC[C@]13S2	46.2 ± 2.1	22.2 ± 0.8
C/C(C1=CCC1)=C1/SSC1Br	58.4 ± 0.8	-7.3 ± 0.8
C[C@H]1C2=CC[C@@H]2S[C@H]1C(=S)Br	61.6 ± 0.8	-6.2 ± 0.8